Calculated reactions (electronic energies, gas phase; reactants and products apart; from a machine-learned potential)

CC(C#[CH:2])=[C:1]=O.[BrH:3]>>CC(=C=[CH2:2])[C:1](=O)[Br:3]
broken Br3–H4; formed C1–Br3, C2–H4
barrier 14.4 ± 0.5 kcal/mol, reaction energy -32.7 ± 0.6 kcal/mol

CC(=[C:1]=O)[C:2]#[CH:3].[BrH:4]>>CC1=[C:2]([CH2:3][Br:4])[C:1]1=O
broken Br4–H5; formed C1–C2, C3–Br4, C3–H5
barrier 21.5 ± 0.5 kcal/mol, reaction energy -16.4 ± 0.5 kcal/mol

C#C[C:1](C)=[C:2]=O.[BrH:3]>>C#C[CH:1](C)[Br:3].[O+]#[C-:2]
broken C1–C2, Br3–H4; formed C1–Br3, C1–H4
barrier 35.0 ± 0.5 kcal/mol, reaction energy -17.1 ± 0.5 kcal/mol

CC(C#[CH:2])=[C:1]=O.[BrH:3]>>CC(=C=[CH:2][Br:3])[CH:1]=O
broken Br3–H4; formed C1–H4, C2–Br3
barrier 39.4 ± 2.1 kcal/mol, reaction energy -21.9 ± 0.6 kcal/mol

O=C=C([CH3:1])[C:2]#[CH:3].[BrH:4]>>O=C=C([CH2:1][Br:4])[CH:2]=[CH2:3]
broken C1–H5, Br4–H6; formed C1–Br4, C2–H6, C3–H5
barrier 74.0 ± 0.5 kcal/mol, reaction energy -33.2 ± 0.6 kcal/mol

---

O=[C:2]=[CH:1]CCCl.[BrH:3]>>O=[C:2]([CH2:1]CCCl)[Br:3]
broken Br3–H4; formed C1–H4, C2–Br3
barrier 11.4 ± 0.5 kcal/mol, reaction energy -31.1 ± 0.6 kcal/mol

O=[C:2]=[CH:1]CCCl.[BrH:3]>>ClCC[CH2:1][Br:3].[O+]#[C-:2]
broken C1–C2, Br3–H4; formed C1–Br3, C1–H4
barrier 29.3 ± 0.5 kcal/mol, reaction energy -20.7 ± 0.5 kcal/mol

ClCCC=[C:1]=[O:2].[BrH:3]>>ClCC/C=[C:1](/[OH:2])[Br:3]
broken Br3–H4; formed C1–Br3, O2–H4
barrier 32.6 ± 0.5 kcal/mol, reaction energy -10.9 ± 0.6 kcal/mol

---

C[C:1](Cl)=[C:2]=O.[BrH:3]>>C[CH:1](Cl)[C:2](=O)[Br:3]
broken Br3–H4; formed C1–H4, C2–Br3
barrier 13.5 ± 0.4 kcal/mol, reaction energy -33.9 ± 0.5 kcal/mol

C[C:1](Cl)=[C:2]=O.[BrH:3]>>C[CH:1](Cl)[Br:3].[O+]#[C-:2]
broken C1–C2, Br3–H4; formed C1–Br3, C1–H4
barrier 30.8 ± 0.4 kcal/mol, reaction energy -24.7 ± 0.4 kcal/mol

CC(Cl)=[C:1]=[O:2].[BrH:3]>>C/C(Cl)=[C:1](/[OH:2])[Br:3]
broken Br3–H4; formed C1–Br3, O2–H4
barrier 32.7 ± 0.5 kcal/mol, reaction energy -18.6 ± 0.5 kcal/mol

CC(Cl)=[C:1]=[O:2].[BrH:3]>>C/C(Cl)=[C:1](\[OH:2])[Br:3]
broken Br3–H4; formed C1–Br3, O2–H4
barrier 34.3 ± 0.4 kcal/mol, reaction energy -16.3 ± 0.5 kcal/mol

---

C[C:1](CN)=[C:2]=O.[BrH:3]>>C[CH:1](CN)[C:2](=O)[Br:3]
broken Br3–H4; formed C1–H4, C2–Br3
barrier 9.9 ± 0.5 kcal/mol, reaction energy -31.2 ± 0.5 kcal/mol

C[C:1](=C=O)[CH2:2]N.[BrH:3]>>C[CH:1]=C=O.N[CH2:2][Br:3]
broken C1–C2, Br3–H4; formed C1–H4, C2–Br3
barrier 27.6 ± 0.5 kcal/mol, reaction energy -0.8 ± 0.5 kcal/mol

CC(CN)=[C:1]=[O:2].[BrH:3]>>C/C(CN)=[C:1](/[OH:2])[Br:3]
broken Br3–H4; formed C1–Br3, O2–H4
barrier 29.6 ± 0.5 kcal/mol, reaction energy -16.2 ± 0.5 kcal/mol

---

O=[C:2]=[CH:1]CCF.[BrH:3]>>O=[C:2]([CH2:1]CCF)[Br:3]
broken Br3–H4; formed C1–H4, C2–Br3
barrier 10.7 ± 0.5 kcal/mol, reaction energy -31.1 ± 0.5 kcal/mol

FCCC=[C:1]=[O:2].[BrH:3]>>FCC/C=[C:1](/[OH:2])[Br:3]
broken Br3–H4; formed C1–Br3, O2–H4
barrier 33.8 ± 0.5 kcal/mol, reaction energy -10.7 ± 0.6 kcal/mol

O=C=[CH:1][CH2:2]CF.[BrH:3]>>FC[CH2:2][Br:3].O=C=[CH2:1]
broken C1–C2, Br3–H4; formed C1–H4, C2–Br3
barrier 64.4 ± 0.5 kcal/mol, reaction energy 2.5 ± 0.5 kcal/mol

---

CP(C)[C:1](C)=[C:2]=O.[BrH:3]>>CP(C)[CH:1](C)[C:2](=O)[Br:3]
broken Br3–H4; formed C1–H4, C2–Br3
barrier 8.8 ± 0.6 kcal/mol, reaction energy -26.6 ± 0.6 kcal/mol

CC(P(C)C)=[C:1]=[O:2].[BrH:3]>>C/C(P(C)C)=[C:1](/[OH:2])[Br:3]
broken Br3–H4; formed C1–Br3, O2–H4
barrier 30.0 ± 0.6 kcal/mol, reaction energy -9.8 ± 0.6 kcal/mol

CC(P(C)C)=[C:1]=[O:2].[BrH:3]>>C/C(P(C)C)=[C:1](\[OH:2])[Br:3]
broken Br3–H4; formed C1–Br3, O2–H4
barrier 31.1 ± 0.6 kcal/mol, reaction energy -7.1 ± 0.6 kcal/mol

CP(C)[C:1](C)=[C:2]=O.[BrH:3]>>CP(C)[CH:1](C)[Br:3].[O+]#[C-:2]
broken C1–C2, Br3–H4; formed C1–Br3, C1–H4
barrier 31.9 ± 0.6 kcal/mol, reaction energy -16.2 ± 0.6 kcal/mol